Calculated reactions, lowest barriers found (electronic energies, gas phase; products apart; closed-shell steps only; machine-learned potential, ±0.6 kcal/mol)

From C=C(CN)C/C(C)=C/O
* C[C@]1(CN)C[C@@]1(C)C=O, barrier 61.2 kcal/mol, ΔE -3.2 kcal/mol
* C=C(CN)CC(C)C=O, barrier 68.2 kcal/mol, ΔE -5.8 kcal/mol
* C=C1CN[C@H](O)[C@@H](C)C1, barrier 70.7 kcal/mol, ΔE -18.2 kcal/mol
* C#CCN.C=C(C)CO, barrier 76.1 kcal/mol, ΔE 41.6 kcal/mol